Lowest calculated barriers found (electronic energies, gas phase; products apart; closed-shell steps only; ±1.8 kJ/mol)

product, barrier, reaction energy (kJ/mol)

**C=NC(F)CF**
C=N/C=C\F.F	242	77  (loss of hydrogen fluoride)
C=NC(=C)F.F	291	41  (loss of hydrogen fluoride)
CN1[C@H](F)[C@H]1F	298	72
FCN1CC1F	317	53
C=NC(C)(F)F	348	-55